Computed reactions, easiest found (gas phase, electronic energies; reactants and products apart)

# CC/C=C/C(N)=C(O)O
- CCC/C=C(/N)C(=O)O: activation energy 24 ± 1 kcal/mol, ΔE -18 ± 1 kcal/mol
- CC/C=C/C(N)=C=O.O: activation energy 56 ± 1 kcal/mol, ΔE 23 ± 1 kcal/mol
- C/C=C/C=C=C(O)O.N: activation energy 88 ± 1 kcal/mol, ΔE 39 ± 1 kcal/mol

# C=C/C(C)=N/C1=CC1
- C=C[C]/N=C(\C)C=C: activation energy 22 ± 1 kcal/mol, ΔE -8 ± 1 kcal/mol

# C#CC1=CCN1.O=C=C1C2=CC12
- C#C[C@@]12NC[C@@H]1[C@@]21C=CC1=C=O: activation energy -2 ± 1 kcal/mol, ΔE -71 ± 1 kcal/mol

# C=CN(C)OC(=S)CC
- CCC(=O)SC/C=N/C: activation energy 21 ± 1 kcal/mol, ΔE -50 ± 1 kcal/mol
- CCC(=O)SC/C=N\C: activation energy 21 ± 1 kcal/mol, ΔE -47 ± 1 kcal/mol
- C=CN(C)SC(=O)CC: activation energy 29 ± 2 kcal/mol, ΔE -38 ± 1 kcal/mol
- CCC(=S)C/C=[N+](/C)[O-]: activation energy 37 ± 1 kcal/mol, ΔE -4 ± 1 kcal/mol

# CC(N)(F)SC(F)=C=O
- CC(=N)F.O=CC(F)=S: activation energy 39 ± 1 kcal/mol, ΔE 1 ± 1 kcal/mol
- CC(=N)SC(F)=C=O.F: activation energy 42 ± 1 kcal/mol, ΔE 12 ± 1 kcal/mol
- CC(=N)F.O=C=C(F)S: activation energy 43 ± 1 kcal/mol, ΔE 17 ± 1 kcal/mol
- C=C(N)SC(F)=C=O.F: activation energy 48 ± 1 kcal/mol, ΔE 19 ± 1 kcal/mol
- C=C(N)F.O=CC(F)=S: activation energy 52 ± 1 kcal/mol, ΔE 12 ± 1 kcal/mol

# CC1(F)OCCO1
- C=C1OCCO1.F: activation energy 46 ± 1 kcal/mol, ΔE 26 ± 1 kcal/mol
- CC(=O)F.CC=O: activation energy 74 ± 1 kcal/mol, ΔE 4 ± 1 kcal/mol
- C=C(F)OCCO: activation energy 77 ± 1 kcal/mol, ΔE 28 ± 1 kcal/mol
- CC(=O)OCCF: activation energy 77 ± 1 kcal/mol, ΔE -3 ± 1 kcal/mol
- C[C@@]12OC[C@@H]1O2.F: activation energy 78 ± 1 kcal/mol, ΔE 54 ± 1 kcal/mol
- C1CO1.CC(=O)F: activation energy 81 ± 1 kcal/mol, ΔE 30 ± 1 kcal/mol
- CC(F)OCC=O: activation energy 99 ± 1 kcal/mol, ΔE 14 ± 1 kcal/mol
- FC1COCCO1: activation energy 117 ± 1 kcal/mol, ΔE 15 ± 1 kcal/mol